Lowest calculated barriers found (gas phase, electronic energies; reactants and products apart; closed-shell steps only; machine-learned potential)

Reactant: OCC1=NCCC1
Product: O=CC1CCCN1
Barrier: 186 ± 2 kJ/mol
Reaction energy: 14 ± 2 kJ/mol

Reactant: OCC1=NCCC1
Product: O/C=C1\CCCN1
Barrier: 305 ± 2 kJ/mol
Reaction energy: 46 ± 2 kJ/mol

Reactant: OCC1=NCCC1
Product: C=C1CCC=N1.O
Barrier: 409 ± 2 kJ/mol
Reaction energy: 52 ± 2 kJ/mol

Reactant: OCC1=NCCC1
Product: C1=NCCC1.C=O
Barrier: 417 ± 2 kJ/mol
Reaction energy: 107 ± 2 kJ/mol

Reactant: OCC1=NCCC1
Product: O=CC1=NCCC1.[H][H]
Barrier: 428 ± 2 kJ/mol
Reaction energy: 113 ± 2 kJ/mol

Reactant: C#COCN=N
Product: C=NNC=C=O
Barrier: 113 ± 2 kJ/mol
Reaction energy: -146 ± 2 kJ/mol

Reactant: CCC(C)N(C)O[SiH2]S
Product: C=NC(C)CC.O[SiH2]S
Barrier: 234 ± 3 kJ/mol
Reaction energy: -90 ± 3 kJ/mol

Reactant: CCC(C)N(C)O[SiH2]S
Product: CC/C(C)=N/C.O[SiH2]S
Barrier: 241 ± 3 kJ/mol
Reaction energy: -102 ± 3 kJ/mol

Reactant: CCC(C)N(C)O[SiH2]S
Product: CCC(O[SiH2]S)N(C)C
Barrier: 295 ± 3 kJ/mol
Reaction energy: -118 ± 3 kJ/mol

Reactant: CCC(C)N(C)O[SiH2]S
Product: CCN(C)C(C)O[SiH2]S
Barrier: 301 ± 3 kJ/mol
Reaction energy: -120 ± 3 kJ/mol

Reactant: CCC(C)N(C)O[SiH2]S
Product: C=CCC.CNO[SiH2]S
Barrier: 349 ± 3 kJ/mol
Reaction energy: 101 ± 3 kJ/mol

Reactant: c1ccc(-c2cccs2)nc1
Product: C=C=CC(=S)c1ccccn1
Barrier: 470 ± 3 kJ/mol
Reaction energy: 200 ± 3 kJ/mol

Reactant: C#CCC1=CCC1.O=[O+][O-]
Product: C#CC[C@@]12CC[C@@H]1OOO2
Barrier: 7 ± 4 kJ/mol
Reaction energy: -280 ± 5 kJ/mol

Reactant: C#CCC1=CCC1.O=[O+][O-]
Product: C1=C(CC2=COOO2)CC1
Barrier: 33 ± 2 kJ/mol
Reaction energy: -265 ± 2 kJ/mol

Reactant: C1=CCC1.[N-]=[N+]=N
Product: C1C[C@H]2N=NN[C@@H]12
Barrier: 84 ± 2 kJ/mol
Reaction energy: -128 ± 2 kJ/mol

Reactant: C1=CCC1.[N-]=[N+]=N
Product: [N-]=[N+]=NC1CCC1
Barrier: 96 ± 2 kJ/mol
Reaction energy: -106 ± 2 kJ/mol

Reactant: C1=CCC1.[N-]=[N+]=N
Product: C1C[C@H]2N[C@@H]12.N#N
Barrier: 148 ± 2 kJ/mol
Reaction energy: -238 ± 2 kJ/mol

Reactant: C1=CCC1.[N-]=[N+]=N
Product: [N-]=[N+](N)C1C=CC1
Barrier: 267 ± 2 kJ/mol
Reaction energy: 73 ± 2 kJ/mol

Reactant: CC(=O)C1=CCC1.O=CO
Product: CC(=O)[C@@H]1CC[C@H]1OC=O
Barrier: 131 ± 2 kJ/mol
Reaction energy: -83 ± 2 kJ/mol

Reactant: CC(=O)C1=CCC1.O=CO
Product: CC(=O)C1(OC=O)CCC1
Barrier: 149 ± 2 kJ/mol
Reaction energy: -76 ± 2 kJ/mol

Reactant: CC(=O)C1=CCC1.O=CO
Product: CC(=O)C1=CCC1C(O)O
Barrier: 183 ± 2 kJ/mol
Reaction energy: -30 ± 2 kJ/mol

Reactant: CC(=O)C1=CCC1.O=CO
Product: CC(=O)C1(C(O)O)C=CC1
Barrier: 190 ± 2 kJ/mol
Reaction energy: -8 ± 2 kJ/mol

Reactant: CC(=O)C1=CCC1.O=CO
Product: CC(=O)C1(OCO)C=CC1
Barrier: 238 ± 2 kJ/mol
Reaction energy: 52 ± 2 kJ/mol

Reactant: C[Si](C)(C)C1=CCC1.[SiH4]
Product: C[Si](C)(C)[C@@H]1CC[C@H]1[SiH3]
Barrier: 199 ± 3 kJ/mol
Reaction energy: -127 ± 3 kJ/mol

Reactant: C[Si](C)(C)C1=CCC1.[SiH4]
Product: C[Si](C)(C)C1=CC([SiH3])C1.[H][H]
Barrier: 327 ± 3 kJ/mol
Reaction energy: 19 ± 3 kJ/mol

Reactant: S=C=CC1CCNO1
Product: O=NCC/C=C\C=S
Barrier: 176 ± 3 kJ/mol
Reaction energy: 39 ± 2 kJ/mol

Reactant: S=C=CC1CCNO1
Product: ONCCC=C=C=S
Barrier: 245 ± 2 kJ/mol
Reaction energy: 81 ± 2 kJ/mol

Reactant: S=C=CC1CCNO1
Product: SC#CC1CCNO1
Barrier: 262 ± 2 kJ/mol
Reaction energy: 61 ± 2 kJ/mol

Reactant: CBC.FC(F)C1=CCC1
Product: CB(C)[C@@H]1CC[C@H]1C(F)F
Barrier: 7 ± 3 kJ/mol
Reaction energy: -162 ± 3 kJ/mol

Reactant: CBC.FC(F)C1=CCC1
Product: CB[C@@]1(C(F)F)CC[C@H]1C
Barrier: 68 ± 3 kJ/mol
Reaction energy: -120 ± 3 kJ/mol

Reactant: CBC.FC(F)C1=CCC1
Product: CB[C@@H]1CC[C@@]1(C)C(F)F
Barrier: 87 ± 3 kJ/mol
Reaction energy: -120 ± 3 kJ/mol

Reactant: C1=C(C2CCC2)CC1.[SiH4]
Product: [SiH3][C@@H]1CC[C@H]1C1CCC1
Barrier: 200 ± 3 kJ/mol
Reaction energy: -132 ± 3 kJ/mol

Reactant: C1=C(C2CCC2)CC1.[SiH4]
Product: [SiH3]C1(C2CCC2)CCC1
Barrier: 213 ± 3 kJ/mol
Reaction energy: -127 ± 3 kJ/mol

Reactant: CN(C)c1cccnc1P(=O)(O)O
Product: CN1CP(O)(O)(O)c2ncccc21
Barrier: 214 ± 4 kJ/mol
Reaction energy: 85 ± 4 kJ/mol

Reactant: CN(C)c1cccnc1P(=O)(O)O
Product: C/N=C1\C=CC=NC1=P(O)(O)OC
Barrier: 376 ± 4 kJ/mol
Reaction energy: 189 ± 4 kJ/mol

Reactant: CN(C)c1cccnc1P(=O)(O)O
Product: C=NC.O=P(O)(O)c1ccccn1
Barrier: 384 ± 9 kJ/mol
Reaction energy: 76 ± 4 kJ/mol